Isomers by computed energy, kJ/mol (gas phase, electronic energies; best shapes found)

C1C[C@H]2OPC[C@@H]12 < C=C(C=O)CCP < C=C/C(C)=C/OP < C=C1CCC1OP < POC=C1CCC1
0, 56 ± 2, 73 ± 2, 110 ± 2, 118 ± 2

O=C(CC(F)(F)F)NCc1ccco1 < O/C(=C/C(F)(F)F)NCc1ccco1 < FC(F)(F)/C=C1/NC[C@H]2OC=C[C@@H]2O1
0, 95 ± 4, 179 ± 4

C=NOB(C)CO < CB(/C=N/O)CO < CB(/C=N\O)CO < CB(CO)CN=O
0, 105 ± 2, 123 ± 2, 176 ± 2

C=CCCC(=O)NC < CNC(=O)CC1CC1 < C/N=C(/O)CC1CC1
0, 24 ± 2, 83 ± 2

[NH3+]CC1OCC1=O < COC1C[NH+]=C1O < COC1C[NH2+]C1=O
0, 11 ± 2, 31 ± 2

NC1NC(=O)NC1=O < NC1NC(=O)N=C1O < N=CC(=O)NC(N)=O ≈ NC1N=C(O)NC1=O < NC1NC(O)=NC1=O < Nc1[nH]c(=O)[nH]c1O < NC(N)C(=O)N=C=O < [NH3+]C1N=C([O-])NC1=O
0, 69 ± 2, 75 ± 2, 75 ± 2, 76 ± 2, 94 ± 2, 103 ± 2, 150 ± 2